Loss of methanol, calculated barrier and reaction energy (electronic energies, gas phase; products apart; closed-shell steps only; ±3 kJ/mol)

(barrier, reaction energy; kJ/mol)
C=N[C@]1(O)O[C@@]1(CC)OC → C=NC(=O)C(=O)CC.CO: 118, -23
C/N=C(\[SiH2]F)C(S)OC → C/N=C(/C=S)[SiH2]F.CO: 149, 58
C#C[C@H](C=C)[C@](C)(S)OC → C#CC(C=C)C(C)=S.CO: 160, 61
C[BH2-]N(C#[O+])CO → CBN=C=O.CO: 192, -106
CC=C=C(Cl)C(=O)OC → CC#CC(Cl)=C=O.CO: 285, 183
CC[C@H](C)[C@H](C)NOC → CCC(C)C(C)=N.CO: 285, -102
COCCC(C)(N)Br → C=CC(C)(N)Br.CO: 291, 76
COC(=N)OCC(C)C → CC(C)COC#N.CO: 294, 116
N/C(S)=C(\O)CCO → C=C(O)C(N)=S.CO: 297, 37
COC(C)(Br)OC(C)C → C=C(Br)OC(C)C.CO: 308, 120
CON1[C@@H](C)CC[C@H]1F → CC1=NC(F)CC1.CO: 326, -94
CO/C(CS)=C(\C)F → CC(F)=C=CS.CO: 330, 127